Computed activation energies (electronic energies, gas phase; closed-shell steps only; machine-learned potential)

**CC#CC(=O)B(C)CC**
1. CC#C[B-](C)(C#[O+])CC; Ea = 13.3 ± 0.6 kcal/mol
2. CB1CCC(C)C1=C=O; Ea = 73.3 ± 0.7 kcal/mol
**NC#CCC1CN1**
1. C1=NC1.C=C=CN; Ea = 55.2 ± 0.5 kcal/mol
2. C=C=C(N)CC=N; Ea = 57.1 ± 0.5 kcal/mol
3. C/N=C/CC#CN; Ea = 68.1 ± 0.5 kcal/mol
4. NC1=CCC2CN12; Ea = 71.8 ± 2.1 kcal/mol
5. N=C=CCC1CN1; Ea = 75.6 ± 0.5 kcal/mol
6. NC1=C2CC2CN1; Ea = 79.5 ± 0.6 kcal/mol
**CC/C(=N\C)C(C)S**
1. CC/C(NC)=C(/C)S; Ea = 62.4 ± 0.6 kcal/mol
2. C/C=C(/CC)N(C)S; Ea = 64.8 ± 2.1 kcal/mol
3. CC[C@@]1(NC)S[C@@H]1C; Ea = 69.7 ± 0.6 kcal/mol
4. CC/C(=N\C)C(C)=S.[H][H]; Ea = 78.1 ± 0.6 kcal/mol
**C=NSC(=C=O)CC**
1. C#N.CCC(=S)C=O; Ea = 42.2 ± 0.6 kcal/mol
2. C/C=C1\SN(C)C1=O; Ea = 49.4 ± 0.6 kcal/mol
3. C/C=C1/SN(C)C1=O; Ea = 50.4 ± 0.6 kcal/mol
4. CCC#COCN=S; Ea = 61.5 ± 0.6 kcal/mol
**COC#CC(=C=O)C#CS**
1. CO/C=C1\C(=C=O)C1=C=S; Ea = 41.2 ± 0.7 kcal/mol
2. COC#CC1=C(C=S)C1=O; Ea = 41.5 ± 0.7 kcal/mol
**CC/C=C(\CC)C(C)=S**
1. CC[C@H]1[C@]2(C)S[C@]12CC; Ea = 57.4 ± 0.6 kcal/mol
2. C=C1S[C@@H](CC)[C@@H]1CC; Ea = 80.0 ± 0.7 kcal/mol
3. C.C=C(/C=C/C)C(C)=S; Ea = 82.8 ± 2.1 kcal/mol
**C=C(CCO)CCCN**
1. C=C(C)CCCN.C=O; Ea = 44.6 ± 0.6 kcal/mol
2. OCCC1CCCNC1; Ea = 67.0 ± 0.6 kcal/mol
3. CC1(CCCN)CCO1; Ea = 67.2 ± 0.6 kcal/mol
4. C=CC(=C)CCCN.O; Ea = 71.0 ± 0.6 kcal/mol
**C/C=C(/C)[C@@H](O)[C@H](C)O**
1. CC/C(C)=C/O.CC=O; Ea = 44.8 ± 0.4 kcal/mol
2. C=C/C(C)=C/C(C)O.O; Ea = 66.7 ± 0.4 kcal/mol
3. C/C(=C/[C@H](C)O)[C@@H](C)O; Ea = 70.5 ± 0.4 kcal/mol
4. C/C=C(C)\C(O)=C\C.O; Ea = 73.6 ± 0.4 kcal/mol
5. C/C=C(C)\C=C(\C)O.O; Ea = 75.6 ± 0.4 kcal/mol
**CNNOC(O)CCC=S**
1. CN=N.OC(O)CCC=S; Ea = 27.6 ± 0.7 kcal/mol
2. CNNO[C@@H]1CC[C@H](S)O1; Ea = 35.5 ± 0.7 kcal/mol
3. CNNO.O=CCCC=S; Ea = 52.2 ± 0.7 kcal/mol
**C=CCC(F)(CBC)N=C**
1. C=CCC/N=C(\F)CBC; Ea = 30.6 ± 0.7 kcal/mol
2. C=CC/C(=C/BC)N=C.F; Ea = 42.9 ± 0.7 kcal/mol
3. CBCC1(F)C=CCCN1; Ea = 60.0 ± 0.7 kcal/mol
4. C=C=C.CBC/C(F)=N/C; Ea = 66.9 ± 0.7 kcal/mol
5. C=N[C@@]1(F)CCC[C@H]1BC; Ea = 90.4 ± 0.7 kcal/mol
**C/C=N/N=C(\C)Br**
1. C[C@@H]1N=N[C@@]1(C)Br; Ea = 46.3 ± 0.5 kcal/mol
2. C=C(Br)/N=N\CC; Ea = 57.0 ± 0.5 kcal/mol
3. C=CN/N=C(\C)Br; Ea = 69.2 ± 0.5 kcal/mol
4. C=C(Br)/N=N/CC; Ea = 73.3 ± 2.1 kcal/mol
5. C/C=N/N1CC1Br; Ea = 76.8 ± 2.1 kcal/mol
**OCC1CCCCN1**
1. C=C1CCCCN1.O; Ea = 81.9 ± 0.6 kcal/mol
2. C1CCNCC1.C=O; Ea = 100.5 ± 0.6 kcal/mol
3. CCCC/N=C/CO; Ea = 104.9 ± 0.6 kcal/mol
4. C=NC(CO)CCC; Ea = 106.9 ± 0.6 kcal/mol